Loss of hydrogen: 6 computed examples (electronic energies, gas phase; products apart; closed-shell steps only)

(reaction energy, barrier; kcal/mol)
- OC/C=C/CO → O/C=C\C=C/O.[H][H]: 21.7 ± 0.2, 89.3 ± 0.2
- CCS[SiH2]C(C)N → CCS[Si@H]1N[C@@H]1C.[H][H]: 31.7 ± 0.5, 75.5 ± 0.5
- OC1=C(S)CC(NCCl)CO1 → O=C1OCC(NCCl)CC1=S.[H][H]: 23.9 ± 0.8, 63.4 ± 0.8
- C/C=C/C(O)B(O)O → C/C=C/C(=O)B(O)O.[H][H]: 19.8 ± 0.6, 97.8 ± 0.6
- ClC1=C[SiH2]NC1 → Clc1c[nH][siH]c1.[H][H]: 42.3 ± 0.5, 58.9 ± 0.4
- CC(Br)=C=N → C=C(Br)C#N.[H][H]: 12.8 ± 0.3, 69.4 ± 0.4